O=C1C=C(c2ccco2)C(=O)N1 with 5 partners: lowest calculated barriers found (gas phase, no zero-point energy; relative to separate molecules; from a machine-learned potential, ±1.1 kcal/mol)

| partner | products | barrier (kcal/mol) | reaction energy (kcal/mol) |
|---|---|---|---|
| ozone | O=C1NC(=O)[C@@]2(c3ccco3)OOO[C@@H]12 | 4.9 | -44.4 |
| imidazole | O=C1NC(=O)[C@]2(c3ccco3)[C@@H]3C=N[C@@H](N3)[C@H]12 | 19.6 | 0.0 |
| pyrrole | O=C1NC(=O)[C@@H]2C1=C1OC=C[C@@H]1[C@@H]1C=CN[C@H]21 | 26.5 | -3.0 |
| methyl vinyl ether | COC(C)OC1=NC(=O)C=C1c1ccco1 | 32.9 | -0.9 |
| hydrogen chloride | O=C1C/C(=C2/OC=CC2Cl)C(=O)N1 | 33.2 | +2.4 |